Calculated start, saddle point and product (gas phase, electronic energies; from a machine-learned potential, ±2 kJ/mol)

CC/C(O)=C(/C)C(O)CBr → CCC(=O)[C@H](C)[C@H](O)CBr ([1,3] hydrogen shift)

Reactant (Å):
C 1.9 1.6 -1.5
C 1.6 0.5 -0.4
C 0.4 -0.4 -0.7
O 0.7 -1.0 -1.9
C -0.7 -0.5 -0.1
C -1.8 -1.4 -0.5
C -1.0 0.3 1.2
O -0.7 1.7 1.1
C -0.2 -0.2 2.4
Br -0.6 -2.0 2.9
H 1.0 2.3 -1.5
H 2.0 1.1 -2.4
H 2.8 2.1 -1.2
H 2.5 -0.2 -0.3
H 1.5 1.0 0.6
H -0.1 -1.6 -2.1
H -1.6 -2.0 -1.4
H -2.7 -0.8 -0.8
H -2.2 -2.0 0.3
H -2.1 0.1 1.4
H -0.9 1.9 0.2
H -0.4 0.4 3.3
H 0.9 -0.2 2.2

Transition state (Å), 250 kJ/mol above it:
C 1.5 1.5 -1.6
C 1.7 0.5 -0.4
C 0.7 -0.6 -0.5
O 1.0 -1.7 -1.2
C -0.6 -0.7 -0.0
C -1.7 -0.5 -1.1
C -1.0 -0.1 1.3
O -0.8 1.4 1.3
C -0.1 -0.5 2.5
Br -0.3 -2.4 2.9
H 0.5 1.9 -1.5
H 1.5 1.0 -2.5
H 2.2 2.3 -1.5
H 2.7 0.0 -0.5
H 1.6 1.0 0.5
H -0.1 -2.0 -0.6
H -1.4 -0.9 -2.0
H -1.9 0.5 -1.2
H -2.6 -1.0 -0.7
H -2.0 -0.3 1.6
H -1.4 1.7 0.6
H -0.3 0.1 3.4
H 1.0 -0.4 2.2

Product (Å), at -32 kJ/mol:
C 1.3 1.5 -1.5
C 1.6 0.5 -0.4
C 0.8 -0.7 -0.6
O 1.3 -1.7 -1.3
C -0.6 -0.9 -0.1
C -1.6 -0.4 -1.1
C -0.9 -0.2 1.3
O -0.8 1.2 1.2
C 0.0 -0.6 2.4
Br -0.2 -2.5 2.9
H 0.3 1.9 -1.5
H 1.5 1.1 -2.5
H 2.0 2.4 -1.5
H 2.7 0.2 -0.5
H 1.5 1.0 0.5
H -0.7 -1.9 0.1
H -1.4 -1.0 -2.1
H -1.5 0.7 -1.4
H -2.6 -0.6 -0.8
H -1.9 -0.5 1.6
H -1.5 1.6 0.7
H -0.2 -0.0 3.3
H 1.1 -0.5 2.1

Bond lengths, start to saddle to product (Å; atoms in order): O4–H16 0.96, 1.23, 2.43; C5–H16 2.43, 1.53, 1.09


CC(N)=C=CO → C/C(N)=C\C=O ([1,3] hydrogen shift)

Reactant (Å):
C -0.5 -1.5 0.7
C 0.3 -0.3 0.4
N 1.6 -0.4 0.9
C -0.2 0.7 -0.2
C -0.7 1.7 -0.8
O -0.7 1.9 -2.2
H -0.0 -2.4 0.3
H -0.6 -1.7 1.8
H -1.5 -1.5 0.3
H 1.8 -0.9 1.7
H 2.1 0.5 0.9
H -1.2 2.5 -0.4
H -0.2 1.2 -2.6

Transition state (Å), 154 kJ/mol above it:
C -0.5 -0.8 1.2
C 0.5 -0.2 0.3
N 1.7 -0.5 0.6
C 0.2 0.6 -0.8
C -1.1 0.9 -1.2
O -1.0 1.7 -2.3
H -0.4 -1.9 1.2
H -0.4 -0.4 2.2
H -1.6 -0.6 0.9
H 2.0 -1.1 1.4
H 2.5 -0.1 0.1
H -2.1 0.7 -0.8
H 0.2 1.5 -2.0

Product (Å), at -120 kJ/mol:
C -0.6 -0.7 1.2
C 0.4 -0.1 0.3
N 1.7 -0.3 0.7
C 0.2 0.6 -0.8
C -1.1 1.0 -1.3
O -1.4 1.6 -2.3
H -0.5 -1.8 1.2
H -0.4 -0.4 2.2
H -1.6 -0.5 0.9
H 1.9 -1.1 1.3
H 2.5 -0.1 0.0
H -2.0 0.6 -0.7
H 1.0 1.0 -1.4

Bond lengths, start to saddle to product (Å; atoms in order): O6–H13 0.96, 1.23, 2.59; C4–H13 2.44, 1.53, 1.08